Calculated reaction energies (gas phase, no zero-point energy; reactants and products apart; closed-shell steps only)

Start: C=C1CCC(F)CC1=C

| product | reaction energy (kcal/mol) |
|---|---|
| FC1CCC2=C(CC2)C1 | 8.7 ± 0.6 |
| C=C1C=CCCC1=C.F | 10.4 ± 0.6 |
| C=C1CC=CCC1=C.F | 15.6 ± 0.6 |
| C=C1C[C@H](F)[C@H]2C[C@@]12C | 7.7 ± 0.6 |

* * *

Start: CSC1CCCO1

| product | reaction energy (kcal/mol) |
|---|---|
| C[S+]1[CH-]CCCO1 | 49.5 ± 0.5 |
| CS/C=C/CCO | 11.1 ± 0.5 |
| CS/C=C\CCO | 11.2 ± 0.5 |
| C=CCC(O)SC | 8.9 ± 0.5 |

* * *

Start: O=C1CNC1S

| product | reaction energy (kcal/mol) |
|---|---|
| NCC(=O)C=S | -7.8 ± 0.4 |
| O=C1C=NC1.S | 18.2 ± 0.4 |
| C=C=O.N=CS | 9.6 ± 0.4 |
| CNC1SC1=O | -6.5 ± 0.4 |
| O[C@]12CN1[C@H]2S | 30.2 ± 0.4 |

* * *

Start: CC(=C=NC=S)C(C)(C)O

| product | reaction energy (kcal/mol) |
|---|---|
| C/C(=C1/N=CS1)C(C)(C)O | -8.9 ± 0.7 |
| CC#CNC=S.CC(C)=O | 13.5 ± 0.7 |
| CC(C)=O.CC=C=NC=S | 13.2 ± 0.7 |
| C=C(C)C(C)=C=NC=S.O | 12.8 ± 0.7 |

* * *

Start: c1ccc(C2CCCO2)cc1

| product | reaction energy (kcal/mol) |
|---|---|
| O=CCCCc1ccccc1 | -1.9 ± 0.4 |
| CCCC(=O)c1ccccc1 | -9.2 ± 0.4 |
| C1=CC(=C2CCCO2)C=CC1 | 21.0 ± 0.4 |

* * *

Start: N=C/C=N\O.NB[Si]12C=C1C2

| product | reaction energy (kcal/mol) |
|---|---|
| N=CC1C=C=C/[Si](=[BH-]\N)[OH+]N1 | -6.7 ± 0.8 |

* * *

Start: CC(C=C1CC1)CN

| product | reaction energy (kcal/mol) |
|---|---|
| C/C=C/C1CC1.C=N | 11.7 ± 0.6 |
| C=C(C)C=C1CC1.N | 9.2 ± 0.6 |
| CC1CNC2(CC2)C1 | -20.7 ± 0.6 |
| C=N.CCC=C1CC1 | 23.3 ± 0.6 |

* * *

Start: SC1=C2CC(C1)O2

| product | reaction energy (kcal/mol) |
|---|---|
| S[C@@]12[C]O[C@@H](C1)C2 | -22.7 ± 2.1 |
| S=C1C[C@H]2C[C@@H]1O2 | -65.2 ± 2.1 |